Calculated reactions, lowest barriers found (gas phase, no zero-point energy; relative to separate molecules; products apart, ions in contact; closed-shell steps only)

# CC1=C(O)N1O.CNC(Br)CCl
1. C/N=C/CCl.CC(Br)/C(O)=N\O; barrier 0.96 ± 0.09 eV, ΔE -2.23 ± 0.04 eV


# O/C(F)=C1/CCCOC1
1. C=C(CCCO)C(=O)F; barrier 1.43 ± 0.03 eV, ΔE -0.55 ± 0.03 eV
2. F.O=C=C1CCCOC1; barrier 2.07 ± 0.03 eV, ΔE 0.39 ± 0.03 eV
3. C=C(CCC=O)C(O)F; barrier 2.60 ± 0.03 eV, ΔE 0.00 ± 0.03 eV


# C=C(CC)N(C)C(C)=C=O
1. CC/C(C)=[N+](\C)C1=C([O-])C1; barrier 2.36 ± 0.03 eV, ΔE 1.60 ± 0.03 eV
2. C=NC(=C)CC.CC#CO; barrier 2.91 ± 0.03 eV, ΔE 1.82 ± 0.03 eV
3. C#CCC.C/N=C(/C)C=O; barrier 2.99 ± 0.03 eV, ΔE 1.21 ± 0.03 eV
4. C=C1CCC(C)([C]O)N1C; barrier 3.18 ± 0.03 eV, ΔE 0.95 ± 0.03 eV


# CC(C)=NC=N.CCC(=S)CP
1. CCC(=S)CPN/C=N\C(C)C; barrier 1.97 ± 0.04 eV, ΔE -1.15 ± 0.04 eV
2. CCC(=S)CPN(C=N)C(C)C; barrier 2.42 ± 0.04 eV, ΔE -1.28 ± 0.04 eV


# CC1=C(Br)CS1.N#COC1C=N1
1. C=C1SC[C@]1(Br)N1C[C@H]1OC#N; barrier 1.27 ± 0.04 eV, ΔE -1.17 ± 0.04 eV
2. C[C@]1(N2C[C@H]2OC#N)SC=C1Br; barrier 1.41 ± 0.04 eV, ΔE -1.16 ± 0.04 eV
3. C[C@]1(N2C=C2OC#N)SC[C@@H]1Br; barrier 1.95 ± 0.04 eV, ΔE 0.84 ± 0.04 eV


# C=NC[C@H](C)[C@H](S)CN
1. C/C=C(/S)CN.C=NC; barrier 2.39 ± 0.03 eV, ΔE 1.01 ± 0.03 eV
2. C[C@H]1CNCNC[C@H]1S; barrier 2.49 ± 0.03 eV, ΔE -0.29 ± 0.03 eV
3. C=CC(S)CN.C=NC; barrier 2.60 ± 0.03 eV, ΔE 1.12 ± 0.03 eV
4. C=NCC(C)[C-](S)C[NH3+]; barrier 2.80 ± 0.03 eV, ΔE 2.54 ± 0.03 eV
5. C=NC/C(C)=C/CN.S; barrier 2.94 ± 0.03 eV, ΔE 0.92 ± 0.03 eV
6. C=NCC(C)C=S.CN; barrier 3.23 ± 0.03 eV, ΔE 1.05 ± 0.03 eV
7. C=NCCC.NCC=S; barrier 3.35 ± 0.03 eV, ΔE 1.04 ± 0.03 eV
8. C=N.C=NCC(C)CS; barrier 4.63 ± 0.03 eV, ΔE 1.01 ± 0.03 eV


# CN(F)C(=O)F.OCS
1. CN(F)C(O)(F)SCO; barrier 1.59 ± 0.03 eV, ΔE -0.12 ± 0.03 eV
2. CNF.O=C(F)SCO; barrier 1.64 ± 0.03 eV, ΔE -0.11 ± 0.03 eV
3. CN(F)C(O)(F)OCS; barrier 1.80 ± 0.03 eV, ΔE -0.24 ± 0.03 eV
4. CN(F)C(=O)SCO.F; barrier 1.96 ± 0.03 eV, ΔE -0.41 ± 0.03 eV
5. C=S.CN(F)C(=O)O.F; barrier 2.12 ± 0.03 eV, ΔE 0.40 ± 0.03 eV
6. CNC(=O)F.OC=[SH+].[F-]; barrier 2.47 ± 0.09 eV, ΔE 1.64 ± 0.09 eV


# C[C@H]1[C@@H]2C[C@]12C
1. C=C/C(C)=C/C; barrier 1.77 ± 0.01 eV, ΔE -1.15 ± 0.01 eV
2. C=C(C)/C=C\C; barrier 3.28 ± 0.09 eV, ΔE -1.03 ± 0.01 eV